Retro-[2+2] cycloaddition, calculated reaction energy and barrier (electronic energies, gas phase; products apart; closed-shell steps only; machine-learned potential)

(reaction energy, barrier; kcal/mol)
- OC[C@@]1(O)C[C@H](O)O1 → C=CO.O=C(O)CO: 0.0 ± 0.3, 44.9 ± 0.3
- CCC1(O)CON1C → C=O.CC/C(O)=N/C: -29.4 ± 0.6, 38.0 ± 2.1
- C/N=C1/[C@@H](N)[C@H](S)[C@H]1C → C/C=C/S.CN=C=CN: 35.1 ± 0.6, 57.2 ± 0.7
- C[C@@H]1C[C@@H](/C(CN)=C(/O)F)O1 → C=CC.NC/C(C=O)=C(\O)F: 1.1 ± 0.8, 63.7 ± 0.8
- CN1CC(C)(OC=S)O1 → C=NC.CC(=O)OC=S: -36.7 ± 0.6, 38.1 ± 2.1
- CCC1(C)COC1 → C=C(C)CC.C=O: 8.2 ± 0.3, 67.2 ± 0.3